Calculated reactions (gas phase, electronic energies; products apart, ions in contact; closed-shell steps only; from a machine-learned potential)

C[C:1]1(N(F)F)N[NH:2]1 → C/[C:1](=[NH+]/[NH-:2])N(F)F (ring opening): broken C1–N2; energy change 11.1 ± 0.5 kcal/mol, barrier 47.8 ± 0.5 kcal/mol

CC1([N:1](F)[F:2])N[NH:3]1 → CC1([NH:1]F)[NH+]=[N:3]1.[F-:2] (loss of fluoride): broken N1–F2, N3–H4; formed N1–H4; energy change 52.0 ± 2.1 kcal/mol, barrier 63.8 ± 0.5 kcal/mol

C[C:1]1([N:2](F)F)N[NH:3]1 → C[C:1]1=[N:3]N1.F[NH:2]F (fragmentation): broken C1–N2, N3–H4; formed N2–H4; energy change 32.7 ± 0.5 kcal/mol, barrier 67.7 ± 0.5 kcal/mol

FN(F)[C:2]1([CH3:1])N[NH:3]1 → FN(F)[C:2](N[NH2:3])=[CH2:1] (rearrangement): broken C1–H4, C2–N3; formed N3–H4; energy change -0.2 ± 0.5 kcal/mol, barrier 102.1 ± 0.5 kcal/mol